Isomers, calculated energies in kcal/mol (gas phase, electronic energies; best shapes found; ±0.6 kcal/mol)

CCC1OCN2CCN=C12  0.0
CCC1/C=N/C/C=N\CO1  36.5
CCC1=C2[N-]CC[NH+]2CO1  53.9

C[C@@H]1C[C@@H](C)[C@@](C)(N)C1  0.0
CC(=N)C(C)CC(C)C  7.8
C=C(N)C(C)CC(C)C  11.7

CC[C@@H]1C=C[C@H](CO)O[C@H]1N  0.0
CCC/C=C\C(CO)OC=N  9.8
CC[C@@H](C=N)/C=C\[C@@H](O)CO  13.2

C[C@@]12CCC[C@@H](CC1)N2  0.0
CCC1(C)CCCC=N1  10.0
C=C(CC)CCCC=N  28.2
CCC1(C)CCC[C]N1  45.0

C/C=C(\C=P)OC(C)=S  0.0
CC(=O)SCC=C=CP  2.4
C=C/C(=C\P)OC(C)=S  4.0

CC1(N)CC=NO1  0.0
CC(=N)C/C=N\O  11.8
CC(=N)CCN=O  26.3
C=C(N)CCN=O  31.4
CC1(N)C[C]NO1  35.2

C=NC(CC)CC(=O)O  0.0
CCC1CC(=O)ON1C  27.1
CCC(C=C=O)N(C)O  59.5

CCC1[SiH2]SCC1(C)C  0.0
C/C=C(\[SiH3])C(C)(C)CS  40.9
CCC([SiH3])C(C)(C)C=S  42.8

CC(=S)/C(C)=C(\F)CBr  0.0
C=C(F)C(C)(Br)C(C)=S  3.1
CC(=S)/C(C)=C(/Br)CF  5.6
C/C(S)=C(C)/C=C(\F)Br  8.3
CC(=S)[C@@]1(C)C[C@]1(F)Br  12.6

CCO/C(C)=C1\OCC(=N)O1  0.0
CCO[C@@H](C)[C@@]1(O)O[C@H]1C#N  3.1
CCOC(C)C(=O)OC=C=N  7.3
CCO/C(C)=C(/O)OC=C=N  35.9